Isomers, calculated energies in kJ/mol (gas phase, no zero-point energy; best shapes found; machine-learned potential, ±4 kJ/mol)

O=C(O)/C=C\c1ccc(C(F)(F)F)cc1  0
OC1=CC=C2C=CC(C(F)(F)F)=CC2O1  140
O=C=C/C=C1/C=CC(C(F)(F)F)=CC1O  197
OC1=C[C@H]2[C@@H]3C=C(C(F)(F)F)C=C[C@]23O1  207
O[C@]12C=CC3=C[C@H](O1)C(C(F)(F)F)=C[C@@H]32  317